Calculated relative energies of isomers, kcal/mol (gas phase, no zero-point energy; best shapes found; ±0.7 kcal/mol)

C=CS(=O)(=O)CCCC=O < C=CS(=O)(=O)CCC1CO1 < O=S1(O)=CCC2(CC1)CO2 < O=S1(O)=CCC2OC2CC1 < C=CS(=O)(O)=CCC1CO1 < C=C=S(=O)(O)CCC1CO1
0.0, 22.5, 44.2, 48.2, 68.1, 79.0